Calculated reactions (electronic energies, gas phase; machine-learned potential, ±0.6 kcal/mol)

From C#CC/C(O)=C/C(=O)CC(F)(F)F
  C#CCC(=O)/C=C(\O)CC(F)(F)F   barrier 3.7 kcal/mol
  O=C(CC(F)(F)F)C1C=CC=C1O   barrier 69.5 kcal/mol
  C#CC/C(O)=C/C(O)=C\C(F)(F)F   barrier 75.3 kcal/mol

From C#C/C(O)=C/C(=O)Cc1ccc(C#N)cc1
  C#CC(=O)/C=C(\O)Cc1ccc(C#N)cc1   barrier 4.2 kcal/mol

From CCC(=O)/C=C(/O)CF
  CC/C(O)=C/C(O)=C/F   barrier 31.4 kcal/mol
  CCC1=CC(O)(CF)O1   barrier 42.9 kcal/mol
  CCC(=O)CC(=O)CF   barrier 58.6 kcal/mol
  CCC(O)=C=C(O)CF   barrier 72.3 kcal/mol

From C#CC/C(O)=C/C(=O)Cc1ccco1
  C#CCC(=O)/C=C(\O)Cc1ccco1   barrier 4.0 kcal/mol